Lowest calculated barriers found (electronic energies, gas phase; products apart; from a machine-learned potential)

reactant: C=C=C(C=C)[C@@H](C)[C@H](C)[SiH3]
product: C=C1CC=C1[C@@H](C)[C@H](C)[SiH3]
barrier: 150 ± 3 kJ/mol
reaction energy: -21 ± 3 kJ/mol

reactant: C=C=C(C=C)[C@@H](C)[C@H](C)[SiH3]
product: C=C1[SiH2][C@@H](C)[C@H](C)/C1=C/C
barrier: 183 ± 3 kJ/mol
reaction energy: -146 ± 3 kJ/mol

reactant: C=C=C(C=C)[C@@H](C)[C@H](C)[SiH3]
product: C=CC1=C(C)[SiH2][C@@H](C)[C@@H]1C
barrier: 215 ± 9 kJ/mol
reaction energy: -165 ± 3 kJ/mol

reactant: C=C=C(C=C)[C@@H](C)[C@H](C)[SiH3]
product: C=CC1=CC[SiH2][C@@H](C)[C@@H]1C
barrier: 216 ± 3 kJ/mol
reaction energy: -164 ± 3 kJ/mol

reactant: C=C=C(C=C)[C@@H](C)[C@H](C)[SiH3]
product: C=C1[SiH2][C@@H](C)[C@H](C)/C1=C\C
barrier: 234 ± 3 kJ/mol
reaction energy: -147 ± 3 kJ/mol

reactant: C=C=C(C=C)[C@@H](C)[C@H](C)[SiH3]
product: C=CC#CC.C=CC(C)[SiH3]
barrier: 240 ± 3 kJ/mol
reaction energy: +93 ± 3 kJ/mol